Calculated reactions, lowest barriers found (gas phase, electronic energies; relative to separate molecules; products apart, ions in contact)

From C=C1SC12CO2.CC#CC#N

| product | barrier (kJ/mol) | reaction energy (kJ/mol) | kind |
|---|---|---|---|
| CC1=C(C#N)C/C(=C2/CO2)S1 | 109 ± 3 | -271 ± 3 |  |
| C=C=C(C#N)[C@@]1(C)S[C@@]12CO2 | 145 ± 3 | -138 ± 3 | addition |

From CCC(S)(SC)SC

| product | barrier (kJ/mol) | reaction energy (kJ/mol) | kind |
|---|---|---|---|
| CCC(=S)SC.CS | 159 ± 2 | 37 ± 2 | loss of methanethiol |
| C/C=C(/S)SC.CS | 248 ± 9 | 85 ± 2 | loss of methanethiol |
| CCC(C)(SC)SS | 290 ± 2 | -36 ± 2 |  |
| CCC(C)(S)SSC | 300 ± 2 | -43 ± 2 |  |
| CC.CSC(=S)SC | 322 ± 2 | 21 ± 2 | loss of ethane |
| CSC(C)(CS)SC | 363 ± 2 | -5 ± 2 |  |

From N=C1C=NCC1CO

| product | barrier (kJ/mol) | reaction energy (kJ/mol) | kind |
|---|---|---|---|
| C=O.NC1=CCN=C1 | 138 ± 2 | 90 ± 2 | loss of formaldehyde |
| N=C1[C@@H]2CN[C@H]1OC2 | 246 ± 3 | 44 ± 2 |  |
| NC1=C(CO)CN=C1 | 252 ± 2 | 1 ± 2 |  |
| NC1=CN=CC1CO | 384 ± 3 | 15 ± 2 | [1,5] hydrogen shift |
| C=O.N=C1C=NCC1 | 398 ± 2 | 92 ± 2 | loss of formaldehyde |
| C=NCC1COC1=N | 405 ± 2 | 86 ± 2 |  |
| C=NCC(C#N)CO | 430 ± 2 | 34 ± 2 |  |

From C=C1SPS1.CC1C=C1S

| product | barrier (kJ/mol) | reaction energy (kJ/mol) | kind |
|---|---|---|---|
| C[C@@H]1C(=S)[C@H]1C1(C)SPS1 | 83 ± 3 | -177 ± 3 | addition |
| C[C@@H]1C(=S)[C@@H]1C1(C)SPS1 | 99 ± 3 | -167 ± 3 | addition |

From CC(=S)CC#CC(C)CN

| product | barrier (kJ/mol) | reaction energy (kJ/mol) | kind |
|---|---|---|---|
| Cc1ccc(C(C)CN)s1 | 174 ± 3 | -203 ± 3 |  |
| C=N.CC=C=CCC(C)=S | 215 ± 3 | 99 ± 3 |  |
| C/C(S)=C\C#CC(C)CN | 229 ± 3 | -8 ± 3 | [1,3] hydrogen shift |
| C=N.CCC#CCC(C)=S | 433 ± 3 | 97 ± 3 |  |

From CSC1(C)CO1.OC1NC1=C=S

| product | barrier (kJ/mol) | reaction energy (kJ/mol) | kind |
|---|---|---|---|
| CSC1(C)CO1.OC1N=C1C=S | 213 ± 4 | -32 ± 4 | hydrogen shift, carried by another molecule |

From O[C@@H]1N[C@@H]2C[C@H]2CCO1

| product | barrier (kJ/mol) | reaction energy (kJ/mol) | kind |
|---|---|---|---|
| N[C@@H]1C[C@H]1CCOC=O | 171 ± 3 | -76 ± 3 |  |
| O=CN[C@@H]1C[C@H]1CCO | 187 ± 3 | -113 ± 3 |  |
| C1=N[C@@H]2C[C@H]2CCO1.O | 223 ± 3 | 64 ± 3 | loss of water |
| OC1/N=C/CCCCO1 | 236 ± 9 | -73 ± 3 |  |
| O/C=N/[C@@H]1C[C@H]1CCO | 248 ± 3 | -43 ± 3 |  |
| O[C@@H]1[NH2+][C@@H]2C[C-]2CCO1 | 316 ± 3 | 267 ± 3 | hydrogen shift |
| O[C@H]1OCC[C@@H]2CCN21 | 371 ± 9 | -63 ± 3 |  |

From O[C@@]12CN[C@]1(O)OCO2

| product | barrier (kJ/mol) | reaction energy (kJ/mol) | kind |
|---|---|---|---|
| NCC1(O)OCOC1=O | 154 ± 3 | -89 ± 3 |  |
| O=C1CNC1(O)OCO | 188 ± 3 | 22 ± 3 |  |
| OCOC1(O)CN=C1O | 245 ± 3 | 42 ± 3 |  |
| CNC1(O)OCOC1=O | 290 ± 3 | -81 ± 3 |  |
| O.OC12CN=C1OCO2 | 305 ± 3 | 173 ± 3 | loss of water |
| OCOC1(O)NC=C1O | 316 ± 3 | 106 ± 3 |  |

From C/C=N/C(C)(S)CCC

| product | barrier (kJ/mol) | reaction energy (kJ/mol) | kind |
|---|---|---|---|
| C/C=[NH+]/C(C)([S-])CCC | 136 ± 3 | 89 ± 3 | [1,3] hydrogen shift |
| C=C(CCC)/N=C/C.S | 210 ± 3 | 79 ± 3 | loss of hydrogen sulfide |
| C=CC.CC/N=C(/C)S | 236 ± 3 | 86 ± 3 | loss of propene |
| C=CC.CC/N=C(\C)S | 256 ± 3 | 98 ± 3 | loss of propene |

From C#CC(C)N=N.O=C1[C@@H]2[C@H](Cl)N12

| product | barrier (kJ/mol) | reaction energy (kJ/mol) | kind |
|---|---|---|---|
| C#C/C(C)=N\N[C@@]1(O)[C@@H]2[C@H](Cl)N21 | 169 ± 4 | -108 ± 4 | addition |

From BrC1CCNO1.S=C1SC=C1Cl

| product | barrier (kJ/mol) | reaction energy (kJ/mol) | kind |
|---|---|---|---|
| S=C(/C(Cl)=C\[S-])[NH+]1CCC(Br)O1 | 50 ± 4 | -75 ± 4 |  |
| S=C1S[C@@H]([C@H]2C[C@H](Br)ON2)[C@@H]1Cl | 289 ± 4 | -152 ± 4 | addition |

From CC1(CO)OP1.CC=C=CNC

| product | barrier (kJ/mol) | reaction energy (kJ/mol) | kind |
|---|---|---|---|
| C/C=C\C=[NH+]/C.CC1(CO)O[P-]1 | 105 ± 4 | 41 ± 9 | hydrogen transfer between molecules |
| C/C=C(\[CH-][NH2+]C)P1OC1(C)CO | 181 ± 4 | 13 ± 4 | addition |
| C/C(=C/O)O[PH-].C/C=C/C=[NH+]/C | 182 ± 9 | 44 ± 9 |  |